COC(=O)CCC#N with 7 partners: lowest calculated barriers found (gas phase, electronic energies; reactants and products apart; ±0.8 kcal/mol)

| partner | products | barrier (kcal/mol) | reaction energy (kcal/mol) |
|---|---|---|---|
| formic acid | COC(O)(CCC#N)OC=O | 14.6 | +6.2 |
| vinyl alcohol | COC(O)(CC=O)CCC#N | 27.3 | -6.5 |
| hydrogen fluoride | COC(O)(F)CCC#N | 32.6 | +1.6 |
| 1,3-butadiene | COC1(CCC#N)CC=CCO1 | 40.4 | -7.2 |
| silane | COC(CCC#N)O[SiH3] | 40.8 | -24.2 |
| ethanol | CCOC(=O)CCC#N.CO | 42.3 | +0.1 |
| ammonia | CO.N#CCCC(N)=O | 44.1 | +3.8 |